Lowest calculated barriers found (gas phase, no zero-point energy; relative to separate molecules; products apart, ions in contact; closed-shell steps only)

reaction, reaction energy, barrier (kcal/mol)
C=CC=C.O=C(O)CS(=O)(=O)Cl>>C=CC(C)OS(=O)(Cl)=CC(=O)O  18.4 ± 0.8  42.3 ± 0.9
C=CC=C.O=C(O)CS(=O)(=O)Cl>>C/C=C\CC(C(=O)O)S(=O)(=O)Cl  -24.3 ± 0.8  44.8 ± 0.9
C=CC=C.O=C(O)CS(=O)(=O)Cl>>C=CC1COS1(=O)(Cl)CC(=O)O  25.5 ± 0.8  62.0 ± 2.2
C=CC=C.O=C(O)CS(=O)(=O)Cl>>C=C=CCS(=O)(=[OH+])CC(=O)O.[Cl-]  31.1 ± 0.8  78.2 ± 0.9
C=CC(=C)C.COCS(=O)(=O)Cl>>COCS(=O)(=O)C/C=C(/C)CCl  -19.3 ± 0.8  52.7 ± 2.2
C=CC(=C)C.COCS(=O)(=O)Cl>>C=C(C)/C=C\S(=O)(O)(Cl)COC  37.0 ± 0.9  87.8 ± 0.9
C=C(C)CS(=O)(=O)Cl.P>>CC(C)(P)CS(=O)(=O)Cl  -21.9 ± 0.6  44.4 ± 2.1
C=C(C)CS(=O)(=O)Cl.P>>CC(CP)CS(=O)(=O)Cl  -22.6 ± 0.6  49.8 ± 0.7
C=C(C)CS(=O)(=O)Cl.P>>C=C(C)CS(=O)(O)(P)Cl  42.1 ± 0.7  63.7 ± 0.6
C=C(C)CS(=O)(=O)Cl.P>>C=C(C)CS(=O)(=O)P.Cl  -2.5 ± 0.6  70.1 ± 0.6
C=C(C)CS(=O)(=O)Cl.P>>C=C(C)C[SH](=O)(Cl)OP  31.5 ± 0.6  82.3 ± 0.7
C=C(C)CS(=O)(=O)Cl.P>>C=C(C)CS(=O)OP.Cl  -5.3 ± 0.7  84.5 ± 0.7
CN(Cc1ccco1)C(=O)CO>>CN(Cc1ccco1)C1(O)CO1  35.4 ± 0.8  49.6 ± 0.8
CN(Cc1ccco1)C(=O)CO>>C=C1CC=CO1.C=NC(=O)CO  44.0 ± 0.8  68.3 ± 0.9
CN(Cc1ccco1)C(=O)CO>>C[NH+](Cc1ccco1)/C([O-])=C/O  41.3 ± 0.8  75.5 ± 0.8
CN(Cc1ccco1)C(=O)CO>>CN(C=C=C/C=C\O)C(=O)CO  35.6 ± 0.9  83.4 ± 0.8
CN(Cc1ccco1)C(=O)CO>>CN(/C=C1/C=CCO1)C(=O)CO  13.3 ± 0.8  92.3 ± 0.9
CCO.O=S(=O)(Cl)CC1CO1>>CCOCC(O)CS(=O)(=O)Cl  -30.9 ± 0.8  47.5 ± 0.8
CCO.O=S(=O)(Cl)CC1CO1>>C=CO.CC(O)CS(=O)(=O)Cl  -16.8 ± 0.8  68.6 ± 2.1
C=C(N=C=CCC)C(=O)OC>>CC/C=C1\CC(C(=O)OC)=N1  -2.4 ± 0.8  37.8 ± 0.8
C=C(N=C=CCC)C(=O)OC>>C=O.CCC=C=NC(C)=C=O  36.9 ± 0.8  69.6 ± 0.8
CP(C)C.O=CCS(=O)(=O)Cl>>CP(C)CS(=O)(O)(Cl)CC=O  25.9 ± 0.8  85.8 ± 0.8
CN(C)C(=O)CCCl>>CN(C)/C(O)=C/CCl  20.9 ± 0.6  59.9 ± 0.6
CN(C)C(=O)CCCl>>C=CC(=O)N(C)C.Cl  20.0 ± 0.6  60.5 ± 0.6
CN(C)C(=O)CCCl>>C[NH+](C)/C([O-])=C/CCl  35.3 ± 0.6  70.6 ± 0.6
CN(C)C(=O)CCCl>>C=NC.O=CCCCl  38.5 ± 0.6  90.1 ± 0.6
C=CC=C.O=S(=O)(Cl)CCCl>>C=CC(C)OS(=O)(Cl)=CCCl  28.5 ± 0.8  51.4 ± 0.8
C=CC=C.O=S(=O)(Cl)CCCl>>C/C=C\CC(CCl)S(=O)(=O)Cl  -23.0 ± 0.8  57.8 ± 0.8
C=CC=C.O=S(=O)(Cl)CCCl>>C=CCCOS(=O)(Cl)=CCCl  30.7 ± 0.8  63.8 ± 0.8
C=CC=C.O=S(=O)(Cl)CCCl>>C=C[C@@H](C)[C@H](Cl)CS(=O)(=O)Cl  -21.8 ± 0.8  85.0 ± 0.8
CC(=O)O.O=S(=O)(Cl)CF>>CC1(O)OS(=O)(Cl)(CF)O1  37.7 ± 0.7  41.4 ± 0.7
CC(=O)O.O=S(=O)(Cl)CF>>CC(=O)OS(=O)(O)(Cl)CF  51.4 ± 0.7  61.8 ± 0.7
CC1=CC(O)(Br)CC1>>Br.CC1=CC(=O)CC1  4.3 ± 0.6  16.7 ± 0.6
CC1=CC(O)(Br)CC1>>Br.CC1=CCC(O)=C1  19.3 ± 0.6  24.5 ± 0.6
CC1=CC(O)(Br)CC1>>CC1=CCC(Br)=C1.O  15.2 ± 0.6  68.7 ± 0.6
CC1=CC(O)(Br)CC1>>C=C(C)CCC(=O)Br  3.6 ± 0.6  71.8 ± 0.6
CC1=CC(O)(Br)CC1>>CC1=CC(Br)=CC1.O  15.4 ± 0.6  72.5 ± 0.6
CC1=CC(O)(Br)CC1>>C[C@@H]1CCC(=O)[C@@H]1Br  -6.5 ± 0.6  72.7 ± 0.6
CC1=CC(O)(Br)CC1>>C[C@@]12CC[C@]1(Br)[C@@H]2O  34.7 ± 0.6  78.8 ± 2.1
N.O=S(=O)(Cl)CC1CO1>>Cl.NS(=O)(=O)CC1CO1  -6.2 ± 0.6  36.1 ± 0.6
N.O=S(=O)(Cl)CC1CO1>>NCC(O)CS(=O)(=O)Cl  -30.6 ± 0.6  52.9 ± 0.6
N.O=S(=O)(Cl)CC1CO1>>NC(CO)CS(=O)(=O)Cl  -30.1 ± 0.6  54.9 ± 0.7
N.O=S(=O)(Cl)CC1CO1>>Cl.N=S(=O)(O)CC1CO1  17.3 ± 0.6  55.9 ± 0.7